Isomers, calculated energies in kJ/mol (electronic energies, gas phase; best shapes found; from a machine-learned potential, ±3 kJ/mol)

isomer,energy
C=N/N=C(\C)C(C)CON,0
C=N/N=C(\C)C(CC)ON,4
C/N=N\[C@]1(C)[C@@H](C)[C@@H]1ON,108